Addition: 25 computed examples (electronic energies, gas phase; relative to separate molecules; closed-shell steps only)

(reaction energy, barrier; kJ/mol)
Br.COCNC(C)=O | COCNC(C)(O)Br | 6 ± 3 | 32 ± 2
COc1ccc(NC(C)=O)cc1.Cl | COc1ccc(NC(C)(O)Cl)cc1 | 25 ± 4 | 58 ± 4
C=CCC(N)=O.C=P | NC(=O)/C=C/CCP | -112 ± 2 | 84 ± 2
CC(=O)NNC(C)=O.S | CC(=O)NNC(C)(O)S | 13 ± 3 | 130 ± 3
CN.NC(=O)CF | CNC(N)(O)CF | 4 ± 2 | 155 ± 2
C=C/C=C/OC.CC(=O)NO | C=CCC(OC)ONC(C)=O | -58 ± 3 | 160 ± 3
C=COC.NC(=O)C[SiH3] | COC(C)O/C(N)=C\[SiH3] | 12 ± 3 | 166 ± 3
CC(=O)NO.CC(=O)O | CC(=O)N(O)C(C)(O)O | 10 ± 3 | 168 ± 3
CC(=O)NN.c1c[nH]cn1 | CC(O)(NN)n1ccnc1 | 8 ± 3 | 173 ± 3
CC(=O)NC(F)(F)F.CC(=O)O | C=C(O)OC(C)(O)NC(F)(F)F | 127 ± 4 | 179 ± 4
NC(=O)CC(=O)O.c1ccoc1 | N/C(=C\C(=O)O)OC1CC=CO1 | 34 ± 4 | 185 ± 4
Br.N#Cc1ccc(CC(N)=O)cc1 | N#CC1=CCC(Br)(CC(N)=O)C=C1 | 54 ± 4 | 195 ± 4
CC(=O)NO.CC(=O)O | C=C(NO)OC(C)(O)O | 109 ± 3 | 196 ± 3
CC(=O)NO.c1ccoc1 | CC(=O)N(O)C1C=CCO1 | -19 ± 3 | 198 ± 3
C=CC(=N)N.COSC(O)P | COS[C@@H](P)O[C@@H](C)C(=N)N | -69 ± 3 | 214 ± 3
C=P.CC(=O)OCC(N)=O | C=PC(N)(O)COC(C)=O | 9 ± 3 | 217 ± 3
Cc1c[nH]sc1=O.N=C/C(Cl)=C\O | CC1(NC/C(Cl)=C\O)C=NSC1=O | -6 ± 4 | 226 ± 4
C#N.CC(=O)NN | CC(=O)NNC=N | -56 ± 2 | 227 ± 2
C=C/C=C\OC.NC(=O)CCCl | CO/C=C\CCO/C(N)=C\CCl | 54 ± 4 | 227 ± 4
CC(=O)Nc1ccncc1.Cl | CC(=O)NC1=CC=NCC1Cl | 53 ± 3 | 231 ± 3
CC(=O)NO.c1ccoc1 | CC(=O)N(O)C1CC=CO1 | -29 ± 3 | 235 ± 3
C=CO.CC(=O)NCC(=O)O | CC(=O)NCC(O)OCC=O | 13 ± 3 | 279 ± 3
FC1C=NOC1.O=c1[nH]sc(=O)o1 | O=C1NS[C@@](O)(C2=NOC[C@@H]2F)O1 | -5 ± 4 | 313 ± 4
C=CCNC(C)=O.NN | CC(=O)NCCCNN | -85 ± 3 | 318 ± 3
C=CO.CC(C)CC(N)=O | CC(C)(CCO)CC(N)=O | -98 ± 3 | 378 ± 4